Lowest calculated barriers found (gas phase, electronic energies; reactants and products apart; closed-shell steps only)

Reactions of C=CCOCOCCC(=O)O

| product | reaction energy (kJ/mol) | barrier (kJ/mol) | kind |
|---|---|---|---|
| C=CC.O=COCCC(=O)O | -53 ± 2 | 195 ± 2 | loss of propene |
| C=CCOCCC(=O)O.C=O | 71 ± 2 | 300 ± 2 | loss of formaldehyde |
| C=CCOCOCC=C(O)O | 108 ± 2 | 328 ± 2 | [1,3] hydrogen shift |
| C=CCOCOCC.O=C=O | -12 ± 2 | 337 ± 2 | loss of carbon dioxide |
| C=CCOCOCCO.[C-]#[O+] | 112 ± 2 | 487 ± 2 | loss of carbon monoxide |


Reactions of CCO.COCOCC(C)=O

| product | reaction energy (kJ/mol) | barrier (kJ/mol) | kind |
|---|---|---|---|
| CCOC(C)(O)COCOC | -51 ± 2 | 152 ± 2 | addition |
| CCOC(C)=O.[CH2-][OH+]COC | 316 ± 2 | 282 ± 2 |  |
| CCC(OC)OCC(C)=O.O | -60 ± 2 | 413 ± 9 |  |


Reactions of CC(=O)/C=C/C(C=O)c1ccc(Cl)cc1

| product | reaction energy (kJ/mol) | barrier (kJ/mol) | kind |
|---|---|---|---|
| CC(=O)C/C=C(\C=O)c1ccc(Cl)cc1 | -11 ± 4 | 320 ± 4 | [1,3] hydrogen shift |


Reactions of O=C(CO)C(F)CCl

| product | reaction energy (kJ/mol) | barrier (kJ/mol) | kind |
|---|---|---|---|
| O[C@@]1([C@@H](F)CCl)CO1 | 78 ± 2 | 247 ± 2 |  |
| C=C(F)C(=O)CO.Cl | 65 ± 2 | 277 ± 2 | loss of hydrogen chloride |
| O/C=C(/O)C(F)CCl | 47 ± 2 | 310 ± 2 | [1,3] hydrogen shift |
| F.O=C(/C=C\Cl)CO | 50 ± 2 | 313 ± 2 | loss of hydrogen fluoride |
| OC/C(O)=C(\F)CCl | 48 ± 2 | 314 ± 2 | [1,3] hydrogen shift |
| C=O.FCCCl.[C-]#[O+] | 105 ± 2 | 317 ± 3 |  |
| CC(F)(Cl)C(=O)CO | -13 ± 2 | 340 ± 2 |  |
| C=O.O=CC(F)CCl | 113 ± 2 | 430 ± 9 | loss of formaldehyde |


Reactions of COC(C=O)/C=C/N(C)C

| product | reaction energy (kJ/mol) | barrier (kJ/mol) | kind |
|---|---|---|---|
| C=O.CN(C)C/C=C/C=O | 53 ± 3 | 207 ± 3 | loss of formaldehyde |
| C=O.CN(C)/C=C/C=C/O | 59 ± 3 | 219 ± 3 | loss of formaldehyde |
| CO/C=C/C(C=O)N(C)C | 8 ± 3 | 248 ± 3 | [1,3] shift of a group |
| COC1=COC(N(C)C)C1 | -13 ± 3 | 254 ± 3 |  |
| C#CN(C)C.CO/C=C/O | 224 ± 3 | 315 ± 3 |  |


Reactions of COCOCC(C)=O.c1cc[nH]c1

| product | reaction energy (kJ/mol) | barrier (kJ/mol) | kind |
|---|---|---|---|
| COCOCC(C)(O)n1cccc1 | -55 ± 4 | 211 ± 4 | addition |
| CC(=O)COCOCC1CC=CN1 | -8 ± 4 | 436 ± 4 | addition |


Reactions of NCOCOCc1ccco1

| product | reaction energy (kJ/mol) | barrier (kJ/mol) | kind |
|---|---|---|---|
| C=C1CC=CO1.NCOC=O | 7 ± 3 | 225 ± 3 |  |
| NCO[C@@H]1OC[C@]12C=CCO2 | 60 ± 3 | 320 ± 3 |  |
| NCOCO/C=C1/C=CCO1 | 79 ± 3 | 378 ± 3 | [1,5] hydrogen shift |


Reactions of FCN1CC=CCC1S

| product | reaction energy (kJ/mol) | barrier (kJ/mol) | kind |
|---|---|---|---|
| FC[NH+]1CC=CCC1[S-] | 92 ± 3 | 156 ± 3 | [1,3] hydrogen shift |
| FCN1C=CC=CC1.S | 57 ± 3 | 200 ± 3 | loss of hydrogen sulfide |
| FCN1C[C@@H]2CC[C@H]1S2 | -43 ± 3 | 234 ± 9 |  |
| FC[NH+]1CC=C[CH-]C1S | 226 ± 3 | 298 ± 3 | hydrogen shift |
| C=CCCC(S)/N=C\F | 42 ± 3 | 313 ± 9 |  |
| C/C=C\CN(C=S)CF | 19 ± 3 | 317 ± 3 |  |


Reactions of O=CC(/C=C\Cl)c1ccc(F)cc1

| product | reaction energy (kJ/mol) | barrier (kJ/mol) | kind |
|---|---|---|---|
| O=C[C@@]1(c2ccc(F)cc2)C[C@@H]1Cl | 14 ± 4 | 283 ± 4 |  |
| O=CC(/C=C\Cl)=C1/C=CC(F)=CC1 | 106 ± 4 | 328 ± 4 | [1,3] hydrogen shift |


Reactions of CS/C=C/C(C=O)CF

| product | reaction energy (kJ/mol) | barrier (kJ/mol) | kind |
|---|---|---|---|
| CSC1CC(CF)=CO1 | -21 ± 3 | 231 ± 3 |  |
| C/[S+]=C/C=C(\C[O-])CF | 230 ± 3 | 233 ± 3 | [1,2] hydrogen shift |
| C=C(C=O)/C=C/SC.F | 15 ± 3 | 241 ± 3 | loss of hydrogen fluoride |
| C#CSC.O/C=C\CF | 184 ± 3 | 288 ± 3 |  |


Reactions of SCOCOCS

| product | reaction energy (kJ/mol) | barrier (kJ/mol) | kind |
|---|---|---|---|
| C=S.OCOCS | 69 ± 2 | 185 ± 2 |  |
| COCS.O=CS | 15 ± 2 | 314 ± 2 |  |
| S.[CH2-]/[O+]=C/OCS | 311 ± 2 | 325 ± 2 | loss of hydrogen sulfide |
| CS.O=COCS | -51 ± 2 | 326 ± 2 | loss of methanethiol |


Reactions of C=CC(C=O)OC

| product | reaction energy (kJ/mol) | barrier (kJ/mol) | kind |
|---|---|---|---|
| C/C=C/C=O.C=O | 10 ± 1 | 197 ± 1 | loss of formaldehyde |
| C=C/C=C/O.C=O | 50 ± 1 | 233 ± 1 | loss of formaldehyde |
| COC1C=CCO1 | -34 ± 1 | 263 ± 8 |  |
| C#C.CO/C=C\O | 184 ± 1 | 317 ± 1 | loss of acetylene |
| C/C=C(\C=O)OC | -25 ± 1 | 318 ± 1 | [1,3] hydrogen shift |
| C=CC=C=O.CO | 45 ± 1 | 339 ± 1 | loss of methanol |